Calculated start, saddle point and product (gas phase, electronic energies; machine-learned potential, ±0.03 eV)

CC(C)N(C)C(=O)N(C)C → CC(C)/N=C(\[O-])[N+](C)(C)C ([1,3] shift of a group)

Start (Å)
C 1.1 -2.4 -0.8
C 0.9 -1.5 0.4
C -0.1 -2.1 1.4
N 0.6 -0.1 0.1
C 1.8 0.7 -0.1
C -0.6 0.2 -0.4
O -1.4 -0.6 -0.8
N -0.9 1.6 -0.6
C -2.1 1.9 -1.3
C -0.7 2.4 0.6
H 1.8 -1.9 -1.5
H 1.4 -3.4 -0.5
H 0.1 -2.5 -1.3
H 1.8 -1.5 0.9
H 0.2 -3.1 1.7
H -0.2 -1.5 2.3
H -1.1 -2.2 0.9
H 2.5 0.2 -0.7
H 2.2 1.0 0.8
H 1.5 1.6 -0.7
H -3.0 1.7 -0.6
H -2.1 2.9 -1.5
H -2.2 1.3 -2.2
H -1.5 2.4 1.3
H 0.2 2.1 1.1
H -0.5 3.5 0.2

Saddle point (Å), 3.39 eV above the start
C 0.7 -2.6 -0.9
C 1.0 -1.7 0.3
C 0.4 -2.3 1.6
N 0.6 -0.3 0.1
C 1.3 1.5 -0.5
C -0.7 0.0 -0.0
O -1.8 -0.5 0.1
N -0.7 1.5 -0.3
C -1.4 1.8 -1.5
C -1.1 2.3 0.9
H 1.2 -2.1 -1.8
H 1.1 -3.6 -0.8
H -0.4 -2.6 -1.1
H 2.1 -1.6 0.4
H 0.8 -3.3 1.8
H 0.6 -1.6 2.4
H -0.7 -2.3 1.5
H 2.2 0.9 -0.7
H 1.5 2.0 0.5
H 1.1 2.2 -1.3
H -2.4 1.6 -1.4
H -1.2 2.9 -1.7
H -1.0 1.3 -2.3
H -2.2 2.1 1.1
H -0.5 2.0 1.7
H -0.9 3.3 0.7

Product (Å), 0.87 eV from the start
C 0.6 -2.8 -0.7
C 1.0 -1.9 0.5
C 0.3 -2.2 1.8
N 0.8 -0.4 0.1
C 1.0 2.1 -0.6
C -0.4 -0.1 -0.0
O -1.5 -0.5 -0.0
N -0.4 1.6 -0.4
C -1.1 1.7 -1.7
C -1.1 2.2 0.7
H 1.1 -2.5 -1.6
H 0.8 -3.8 -0.5
H -0.5 -2.7 -0.8
H 2.1 -2.0 0.6
H 0.6 -3.3 2.0
H 0.7 -1.6 2.6
H -0.8 -2.1 1.7
H 1.5 1.6 -1.3
H 1.5 2.0 0.4
H 0.9 3.2 -0.8
H -2.1 1.2 -1.6
H -1.2 2.8 -1.9
H -0.6 1.2 -2.5
H -2.1 1.8 0.8
H -0.5 2.1 1.6
H -1.2 3.3 0.4

Changing bonds at start, saddle and product (Å; atoms numbered as listed): N4–C5 1.45, 2.07, 2.66; C5–N8 2.82, 2.00, 1.47


C[C@@]12C[C@]1(F)NO[C@]2(N)O → C[C@@]1(C(N)=O)C[C@]1(F)NO

Start (Å)
C -1.0 0.8 1.4
C -0.1 0.4 0.2
C 0.9 1.4 -0.4
C 1.4 0.2 0.3
F 2.1 0.2 1.5
N 1.8 -0.9 -0.5
O 0.7 -1.0 -1.4
C -0.6 -0.7 -0.8
N -1.2 -1.7 -0.1
O -1.4 -0.2 -1.8
H -1.9 1.3 1.0
H -1.3 -0.0 2.0
H -0.5 1.5 2.0
H 1.1 1.5 -1.4
H 1.0 2.3 0.2
H 1.7 -1.8 0.1
H -1.4 -2.5 -0.8
H -0.7 -2.1 0.7
H -0.9 0.3 -2.4

Saddle point (Å), 1.22 eV above the start
C -0.7 0.5 1.6
C -0.1 0.3 0.2
C 0.7 1.4 -0.3
C 1.4 0.2 0.1
F 2.1 0.4 1.3
N 2.0 -0.7 -0.7
O 1.0 -1.3 -1.5
C -0.9 -0.5 -0.8
N -1.8 -1.3 -0.3
O -0.9 -0.2 -2.0
H -1.7 0.9 1.6
H -0.8 -0.5 2.1
H -0.1 1.1 2.2
H 0.7 1.6 -1.4
H 0.8 2.3 0.3
H 2.4 -1.5 -0.1
H -2.3 -1.8 -1.0
H -1.9 -1.6 0.6
H 0.1 -0.5 -2.2

Product (Å), -0.53 eV from the start
C -0.8 0.3 1.6
C -0.2 0.4 0.2
C 0.7 1.6 -0.2
C 1.2 0.2 0.1
F 1.9 0.1 1.3
N 1.8 -0.5 -1.0
O 1.6 -1.9 -0.8
C -1.1 -0.2 -0.9
N -2.0 -1.1 -0.5
O -1.0 0.2 -2.1
H -1.8 0.8 1.6
H -0.9 -0.7 2.0
H -0.2 0.9 2.3
H 0.6 1.9 -1.2
H 0.8 2.3 0.6
H 2.8 -0.4 -1.0
H -2.6 -1.5 -1.2
H -2.1 -1.4 0.4
H 1.1 -2.1 -1.6

Bond lengths, start to saddle to product (Å; atoms in order): O7–C8 1.47, 2.15, 3.19; O10–H19 0.96, 1.08, 3.13; O7–H19 2.26, 1.41, 0.96